Computed reactions, easiest found (gas phase, no zero-point energy; reactants and products apart; closed-shell steps only)

COC(Cl)C(=O)O
1. COC1OC1=O.Cl; barrier 158 ± 2 kJ/mol, reaction energy 158 ± 2 kJ/mol
2. COC(Cl)=C(O)O; barrier 318 ± 2 kJ/mol, reaction energy 104 ± 2 kJ/mol
3. CCl.O=CC(=O)O; barrier 324 ± 2 kJ/mol, reaction energy 31 ± 2 kJ/mol
4. OC1(O)COC1Cl; barrier 370 ± 2 kJ/mol, reaction energy 82 ± 2 kJ/mol

---

CCC(O)C#CC(=O)S
1. CCC(O)C#CC(O)=S; barrier 129 ± 3 kJ/mol, reaction energy 4 ± 3 kJ/mol
2. C#CC(O)CC.O=C=S; barrier 225 ± 3 kJ/mol, reaction energy -34 ± 3 kJ/mol
3. CCC(O)/C=C1/SC1=O; barrier 237 ± 3 kJ/mol, reaction energy -17 ± 3 kJ/mol
4. CCC1OC1=C=C(O)S; barrier 243 ± 3 kJ/mol, reaction energy 136 ± 3 kJ/mol
5. CCC(O)=C=C=C(O)S; barrier 253 ± 3 kJ/mol, reaction energy 75 ± 3 kJ/mol
6. CCC1O/C1=C/C(=O)S; barrier 332 ± 3 kJ/mol, reaction energy -22 ± 3 kJ/mol
7. C#CC(=O)S.CCC=O; barrier 333 ± 3 kJ/mol, reaction energy 68 ± 3 kJ/mol

---

CS(=O)(=O)c1ccc(C2CC2)s1
1. C=S(=O)(O)c1ccc(C2CC2)s1; barrier 268 ± 4 kJ/mol, reaction energy 200 ± 4 kJ/mol
2. C=C/C=C1\CC=C(S(C)(=O)=O)S1; barrier 310 ± 4 kJ/mol, reaction energy 41 ± 4 kJ/mol
3. CS1(=O)=C2C=CC(C3CC3)(O1)S2; barrier 328 ± 4 kJ/mol, reaction energy 315 ± 4 kJ/mol
4. CS(=O)([O-])=C1C=CC(=C2CC2)[SH+]1; barrier 450 ± 4 kJ/mol, reaction energy 299 ± 4 kJ/mol

---

COCc1ccc(-c2cccs2)s1
1. C=O.Cc1ccc(-c2cccs2)s1; barrier 311 ± 9 kJ/mol, reaction energy 32 ± 4 kJ/mol
2. COCC(=S)CC#Cc1cccs1; barrier 372 ± 4 kJ/mol, reaction energy 207 ± 4 kJ/mol
3. COCC(=S)C=C=Cc1cccs1; barrier 422 ± 4 kJ/mol, reaction energy 197 ± 4 kJ/mol

---

CCSBr.C[C@H]1C[Si@@]1(C)N
1. CCC[Si](C)(N)CCSBr; barrier 212 ± 3 kJ/mol, reaction energy -176 ± 3 kJ/mol

---

C=Cc1ccc(O)s1
1. OC1=CC2CC=C2S1; barrier 234 ± 2 kJ/mol, reaction energy 151 ± 2 kJ/mol
2. C=C/C(S)=C/C=C=O; barrier 298 ± 2 kJ/mol, reaction energy 91 ± 2 kJ/mol
3. OC(=S)C1C=C=CC1; barrier 400 ± 2 kJ/mol, reaction energy 287 ± 9 kJ/mol
4. C=C=C1C=CC(O)S1; barrier 405 ± 2 kJ/mol, reaction energy 114 ± 2 kJ/mol
5. C=C/C=C1/C=C(O)S1; barrier 408 ± 2 kJ/mol, reaction energy 130 ± 2 kJ/mol

---

C[C@]12NON[C@@]1(F)P2
1. C/C(=[NH+]/[O-])PC(=N)F; barrier 35 ± 2 kJ/mol, reaction energy -178 ± 3 kJ/mol
2. CC(=N)P/C(F)=[NH+]\[O-]; barrier 55 ± 3 kJ/mol, reaction energy -121 ± 3 kJ/mol

---

CC[C@]1(C)O[C@@H]1C=O
1. CCC(C)C(=O)C=O; barrier 244 ± 8 kJ/mol, reaction energy -74 ± 1 kJ/mol
2. CCC1(C)[OH+]/C1=C/[O-]; barrier 288 ± 1 kJ/mol, reaction energy 242 ± 1 kJ/mol
3. CCC(C)(O)C=C=O; barrier 325 ± 8 kJ/mol, reaction energy -48 ± 1 kJ/mol

---

CCO/C(O)=N/C(=N/C)ON
1. CCOC(=O)/N=C(\NC)ON; barrier 26 ± 3 kJ/mol, reaction energy -28 ± 3 kJ/mol

---

O=C(O)c1ccc(OC(F)(F)F)s1
1. FC(F)(F)Oc1cccs1.O=C=O; barrier 282 ± 4 kJ/mol, reaction energy -15 ± 4 kJ/mol
2. O=C1OC12CC=C(OC(F)(F)F)S2; barrier 288 ± 4 kJ/mol, reaction energy 194 ± 4 kJ/mol
3. O=C(O)C=C=CC(=S)OC(F)(F)F; barrier 432 ± 4 kJ/mol, reaction energy 162 ± 4 kJ/mol

---

CSc1ccc(CC#N)s1
1. CSC=C=CC(=S)CC#N; barrier 394 ± 3 kJ/mol, reaction energy 186 ± 3 kJ/mol
2. CSc1cc2c(s1)C[C]N2; barrier 396 ± 3 kJ/mol, reaction energy 175 ± 3 kJ/mol

---

C[C@H]1C(=O)[C@@H](Cl)ON[C@H]1F
1. C[C@@H]1C=NO[C@H](Cl)C1=O.F; barrier 209 ± 3 kJ/mol, reaction energy 21 ± 3 kJ/mol
2. C[C@@H](/C(O)=C/Cl)[C@H](F)N=O; barrier 235 ± 3 kJ/mol, reaction energy 93 ± 3 kJ/mol
3. C[C@@H](/C(O)=C\Cl)[C@H](F)N=O; barrier 259 ± 3 kJ/mol, reaction energy 107 ± 3 kJ/mol
4. C[C@H]1C([O-])=C(Cl)O[NH2+][C@H]1F; barrier 261 ± 3 kJ/mol, reaction energy 238 ± 3 kJ/mol
5. C[C@H]1C(=O)[C@@H](Cl)O[C@@]1(N)F; barrier 292 ± 3 kJ/mol, reaction energy -196 ± 3 kJ/mol